Calculated reaction path (electronic energies, gas phase; ±3 kJ/mol)

N#Cc1ccc(C(=O)/C=C/CO)cc1 → C=CC(=O)c1ccc(C#N)cc1.C=O (loss of formaldehyde)

Start (Å)
C 3.01 1.14 2.58
O 4.28 1.48 2.04
C 1.89 1.51 1.67
C 1.01 0.64 1.17
C -0.10 1.10 0.30
O -0.38 2.28 0.20
C -0.87 0.08 -0.48
C -2.12 0.45 -0.98
C -2.87 -0.45 -1.72
C -2.36 -1.72 -1.99
C -3.13 -2.65 -2.76
N -3.75 -3.40 -3.39
C -1.10 -2.09 -1.51
C -0.37 -1.19 -0.75
H 2.86 1.62 3.56
H 3.03 0.06 2.74
H 4.34 2.44 1.99
H 1.79 2.56 1.39
H 1.08 -0.41 1.41
H -2.49 1.44 -0.77
H -3.85 -0.17 -2.10
H -0.71 -3.07 -1.74
H 0.61 -1.48 -0.40

Saddle point (Å), 393 kJ/mol above the start
C 2.90 0.95 3.13
O 4.04 0.72 2.51
C 1.77 1.71 1.83
C 1.15 0.82 1.04
C -0.10 1.18 0.30
O -0.58 2.29 0.43
C -0.76 0.16 -0.58
C -2.01 0.49 -1.10
C -2.69 -0.41 -1.91
C -2.11 -1.64 -2.21
C -2.80 -2.58 -3.05
N -3.37 -3.33 -3.72
C -0.85 -1.97 -1.70
C -0.18 -1.07 -0.88
H 2.81 1.80 3.82
H 2.28 0.10 3.44
H 3.06 1.44 1.84
H 1.40 2.71 1.97
H 1.57 -0.18 0.95
H -2.44 1.45 -0.86
H -3.66 -0.16 -2.32
H -0.41 -2.93 -1.94
H 0.79 -1.34 -0.50

Product (Å), 69 kJ/mol from the start
C 2.90 -0.55 3.92
O 2.98 -0.52 2.71
C 1.87 2.35 1.23
C 1.13 1.34 0.76
C -0.10 1.61 -0.02
O -0.59 2.73 -0.07
C -0.75 0.48 -0.75
C -2.08 0.64 -1.16
C -2.72 -0.37 -1.85
C -2.04 -1.56 -2.15
C -2.70 -2.60 -2.87
N -3.24 -3.45 -3.44
C -0.71 -1.72 -1.75
C -0.08 -0.71 -1.04
H 2.97 0.36 4.52
H 2.73 -1.49 4.46
H 2.76 2.15 1.81
H 1.59 3.37 1.03
H 1.42 0.32 0.96
H -2.58 1.56 -0.93
H -3.75 -0.26 -2.17
H -0.19 -2.63 -2.00
H 0.95 -0.84 -0.75

Changing bonds at start, saddle and product (Å; atoms numbered as listed): C1-C3 1.49, 1.88, 4.08; O2-H17 0.96, 1.38, 2.83; C3-H17 2.64, 1.32, 1.08


C=C/C(=C\O)PCO → C/C=C(\C=O)PCO ([1,5] hydrogen shift)

Start (Å)
C 0.01 -1.85 -0.95
C 0.40 -0.57 -0.99
C 0.81 0.23 0.18
C 1.75 -0.21 1.04
O 2.41 -1.39 0.97
P 0.16 1.89 0.49
C -1.66 1.56 0.61
O -2.28 0.90 -0.48
H -0.07 -2.40 -0.02
H -0.27 -2.38 -1.86
H 0.41 -0.06 -1.95
H 2.09 0.39 1.86
H 2.10 -1.87 0.19
H 0.13 2.34 -0.85
H -1.83 1.02 1.55
H -2.15 2.53 0.70
H -1.85 0.05 -0.60

Saddle point (Å), 107 kJ/mol above the start
C 0.62 -1.93 -1.06
C 0.33 -0.55 -0.95
C 0.61 0.18 0.21
C 1.63 -0.34 1.03
O 2.11 -1.51 0.91
P 0.14 1.91 0.47
C -1.68 1.71 0.76
O -2.38 0.90 -0.18
H 0.20 -2.59 -0.30
H 0.62 -2.36 -2.06
H 0.07 0.01 -1.84
H 2.15 0.34 1.70
H 1.68 -1.89 -0.23
H 0.02 2.27 -0.89
H -1.81 1.33 1.78
H -2.13 2.70 0.71
H -2.01 0.01 -0.13

Product (Å), -18 kJ/mol from the start
C 0.92 -1.87 -1.39
C 0.44 -0.49 -1.10
C 0.62 0.22 0.04
C 1.34 -0.34 1.22
O 1.35 -1.51 1.53
P 0.11 1.96 0.22
C -1.51 1.68 1.07
O -2.38 0.76 0.44
H 0.08 -2.56 -1.39
H 1.36 -1.91 -2.39
H -0.08 0.00 -1.91
H 1.87 0.41 1.83
H 1.64 -2.24 -0.66
H -0.41 2.11 -1.08
H -1.29 1.39 2.10
H -2.03 2.64 1.10
H -1.88 -0.05 0.29

Bond lengths, start to saddle to product (Å; atoms in order): O5-H13 0.97, 1.28, 2.33; C1-H13 2.39, 1.35, 1.08


CC1(C)O[C@@H](N)N=N[C@H]1O → CC(C)=O.N/C=N/N=C/O (retro-[4+2] cycloaddition)

Start (Å)
C -0.37 -0.83 1.70
C 0.33 -0.38 0.43
C 1.66 -1.10 0.23
O -0.54 -0.71 -0.67
C -0.86 0.36 -1.54
N -1.83 -0.02 -2.49
N -1.42 1.48 -0.75
N -0.72 1.83 0.22
C 0.55 1.14 0.42
O 1.12 1.58 1.61
H 0.28 -0.69 2.56
H -0.62 -1.88 1.61
H -1.28 -0.26 1.85
H 2.10 -0.82 -0.72
H 1.50 -2.18 0.24
H 2.34 -0.83 1.04
H 0.04 0.72 -2.06
H -2.71 -0.22 -2.03
H -1.53 -0.84 -3.00
H 1.21 1.40 -0.43
H 0.56 2.29 1.93

Saddle point (Å), 143 kJ/mol above the start
C -0.54 -0.88 1.67
C 0.24 -0.71 0.39
C 1.67 -1.22 0.44
O -0.40 -0.89 -0.72
C -0.97 0.72 -1.68
N -1.89 0.31 -2.58
N -1.42 1.42 -0.63
N -0.57 1.71 0.32
C 0.66 1.21 0.33
O 1.43 1.60 1.40
H -0.01 -0.46 2.52
H -0.68 -1.95 1.85
H -1.52 -0.41 1.58
H 2.17 -1.04 -0.51
H 1.63 -2.30 0.60
H 2.23 -0.77 1.25
H 0.04 0.83 -2.06
H -2.79 0.11 -2.19
H -1.57 -0.34 -3.28
H 1.27 1.07 -0.56
H 0.83 2.03 2.01

Product (Å), -46 kJ/mol from the start
C -1.43 -1.53 0.67
C -0.39 -1.96 -0.33
C 0.91 -2.45 0.22
O -0.59 -1.90 -1.53
C -0.66 1.73 -1.19
N -1.44 0.91 -1.94
N 0.13 1.29 -0.29
N 0.76 2.36 0.37
C 1.59 1.98 1.25
O 2.29 2.86 1.98
H -1.06 -0.65 1.19
H -1.59 -2.32 1.41
H -2.36 -1.29 0.17
H 1.59 -2.70 -0.59
H 0.74 -3.33 0.84
H 1.35 -1.68 0.85
H -0.78 2.80 -1.37
H -1.24 -0.08 -1.94
H -1.83 1.29 -2.79
H 1.81 0.94 1.48
H 2.02 3.74 1.69

Changing bonds at start, saddle and product (Å; atoms numbered as listed): C2-C9 1.54, 1.97, 4.68; O4-C5 1.42, 1.96, 3.65